Computed reactions, easiest found (electronic energies, gas phase; reactants and products apart; closed-shell steps only; from a machine-learned potential, ±0.6 kcal/mol)

Start: C#CSCC.O=C=C(F)F
* CCSC1=CC(F)(F)[C]O1, barrier 10.1 kcal/mol, ΔE = -24.5 kcal/mol  ([3+2] cycloaddition)

Start: CN(O)C/C(F)=C\CS
* C/N=C/C(F)=C\CS.O, barrier 61.8 kcal/mol, ΔE = -23.9 kcal/mol  (loss of water)

Start: O=S(=O)(O)OCB(O)O
* O=S(=O)([O-])[OH+]CB(O)O, barrier 41.8 kcal/mol, ΔE = 14.1 kcal/mol  ([1,3] hydrogen shift)
* O=S1(O)(O)OCB(O)O1, barrier 46.8 kcal/mol, ΔE = 43.9 kcal/mol
* COS(=O)(=O)OB(O)O, barrier 66.0 kcal/mol, ΔE = -26.8 kcal/mol
* COS(=O)(=O)O.O=BO, barrier 77.7 kcal/mol, ΔE = 26.3 kcal/mol

Start: C#CCC(O)O.CC=C1OCO1
* C=CC1(C(=C)CC(O)O)OCO1, barrier 37.1 kcal/mol, ΔE = -35.7 kcal/mol  (addition)
* CC(C=C=CC(O)O)C1OCO1, barrier 38.8 kcal/mol, ΔE = -21.1 kcal/mol  (addition)
* C=CC1(/C=C/CC(O)O)OCO1, barrier 40.0 kcal/mol, ΔE = -32.9 kcal/mol  (addition)